Computed reactions, easiest found (electronic energies, gas phase; relative to separate molecules; products apart, ions in contact; closed-shell steps only)

Start: O/C=C/[SiH3].c1c[nH]cn1
1. O=C[C@H]([SiH3])[C@H]1CN=CN1; ΔE = -5.7 ± 0.6 kcal/mol   barrier 37.5 ± 0.6 kcal/mol  (addition)
2. O=C[C@H]([SiH3])[C@@H]1CN=CN1; ΔE = -9.0 ± 0.6 kcal/mol   barrier 38.8 ± 0.6 kcal/mol  (addition)
3. O[C@H](C[SiH3])[C@H]1C=NC=N1; ΔE = -5.5 ± 0.6 kcal/mol   barrier 42.5 ± 0.6 kcal/mol  (addition)
Start: CC(C)/C=C/O.P
1. CC(C)C(P)CO; ΔE = -20.4 ± 0.5 kcal/mol   barrier 50.0 ± 0.5 kcal/mol  (addition)
2. CC(C)/C=C/OP.[H][H]; ΔE = 7.8 ± 0.5 kcal/mol   barrier 69.3 ± 0.5 kcal/mol
3. CC(C)/C=C/P.O; ΔE = -10.5 ± 0.5 kcal/mol   barrier 77.8 ± 0.5 kcal/mol
Start: COC/C=C/O.c1ccoc1
1. COC[C@H](C=O)[C@H]1CC=CO1; ΔE = -15.3 ± 0.4 kcal/mol   barrier 35.3 ± 0.4 kcal/mol  (addition)
2. COC[C@H](C=O)[C@@H]1C=COC1; ΔE = -12.9 ± 0.4 kcal/mol   barrier 36.1 ± 0.4 kcal/mol  (addition)
3. COC[C@H](C=O)[C@H]1C=COC1; ΔE = -12.1 ± 0.4 kcal/mol   barrier 37.3 ± 0.4 kcal/mol  (addition)
4. COC/C=C(/O)C1C=CCO1; ΔE = -7.0 ± 0.5 kcal/mol   barrier 53.7 ± 0.5 kcal/mol  (addition)
5. COC/C=C/OC1C=COC1; ΔE = 1.6 ± 0.4 kcal/mol   barrier 54.3 ± 0.4 kcal/mol  (addition)
Start: C=COC.O/C=C\CCO
1. CO[C@H](C)[C@@H](C=O)CCO; ΔE = -26.8 ± 0.4 kcal/mol   barrier 27.1 ± 0.4 kcal/mol  (addition)
2. CO[C@H](C)[C@H](C=O)CCO; ΔE = -26.6 ± 0.4 kcal/mol   barrier 28.4 ± 0.4 kcal/mol  (addition)
3. COCCC(C=O)CCO; ΔE = -26.4 ± 0.4 kcal/mol   barrier 37.9 ± 0.4 kcal/mol  (addition)
Start: C1COCN=N1.C=CC1(C)CN1
1. C[C@H](N1CCOC=N1)[C@@]1(C)CN1; ΔE = -36.8 ± 0.8 kcal/mol   barrier 34.7 ± 0.9 kcal/mol  (addition)
Start: ClCNNC1CCO1
1. C=NNC1CCO1.Cl; ΔE = 11.6 ± 0.6 kcal/mol   barrier 28.2 ± 0.6 kcal/mol  (loss of hydrogen chloride)
2. C=CNNCCl.C=O; ΔE = 12.3 ± 0.6 kcal/mol   barrier 36.4 ± 0.6 kcal/mol  (retro-[2+2] cycloaddition)
3. C=C.O=CNNCCl; ΔE = -6.4 ± 0.6 kcal/mol   barrier 53.5 ± 0.6 kcal/mol  (retro-[2+2] cycloaddition)
4. OCC/C=N\NCCl; ΔE = -15.1 ± 0.6 kcal/mol   barrier 58.1 ± 0.6 kcal/mol
Start: C#CC/C=C/O.[N-]=[N+]=N
1. O/C=C/Cc1c[nH]nn1; ΔE = -65.2 ± 0.7 kcal/mol   barrier 21.3 ± 0.6 kcal/mol  ([3+2] cycloaddition)
2. C#CC[C@H]1N=NN[C@@H]1O; ΔE = -27.8 ± 0.6 kcal/mol   barrier 21.3 ± 0.6 kcal/mol  ([3+2] cycloaddition)
3. C#CCCC(O)N=[N+]=[N-]; ΔE = -22.5 ± 0.6 kcal/mol   barrier 22.1 ± 0.6 kcal/mol  (addition)
4. O/C=C/Cc1cnn[nH]1; ΔE = -65.9 ± 0.6 kcal/mol   barrier 22.6 ± 0.7 kcal/mol  ([3+2] cycloaddition)
5. C=C(C/C=C/O)N=[N+]=[N-]; ΔE = -34.5 ± 0.6 kcal/mol   barrier 24.7 ± 0.6 kcal/mol  (addition)
6. C#CCC(CO)N=[N+]=[N-]; ΔE = -17.9 ± 0.6 kcal/mol   barrier 30.3 ± 0.6 kcal/mol  (addition)
Start: CCN(N)C(C)(F)CC
1. CCC(C)F.CCN=N; ΔE = 17.4 ± 0.6 kcal/mol   barrier 70.8 ± 2.1 kcal/mol
2. C=C(F)CC.CCNN; ΔE = 26.5 ± 0.6 kcal/mol   barrier 75.0 ± 0.6 kcal/mol
3. C/C=C(\C)N([NH3+])CC.[F-]; ΔE = 73.6 ± 0.7 kcal/mol   barrier 78.2 ± 0.7 kcal/mol  (loss of fluoride)
Start: N#CC/C=C\O
1. C=CC=O.[C-]#[NH+]; ΔE = 35.5 ± 0.4 kcal/mol   barrier 51.8 ± 0.4 kcal/mol
2. C#N.C=CC=O; ΔE = 20.2 ± 0.4 kcal/mol   barrier 54.0 ± 0.5 kcal/mol  (loss of hydrogen cyanide)
3. N=C1CC=CO1; ΔE = -1.9 ± 0.4 kcal/mol   barrier 54.9 ± 0.4 kcal/mol
4. N=C1CC1C=O; ΔE = 29.6 ± 0.4 kcal/mol   barrier 55.0 ± 0.4 kcal/mol
5. N#C/C=C/C=O.[H][H]; ΔE = 27.9 ± 0.4 kcal/mol   barrier 65.8 ± 0.4 kcal/mol  (loss of hydrogen)
6. N#CCCC=O; ΔE = -8.4 ± 0.4 kcal/mol   barrier 66.9 ± 0.4 kcal/mol  ([1,3] hydrogen shift)
7. O/C=C\C1C=N1; ΔE = 40.5 ± 0.4 kcal/mol   barrier 79.6 ± 2.0 kcal/mol
Start: B[C@H]1C(C)=C(O)[C@@H]1Cl
1. CC1=C[BH2-]C(Cl)C1=[OH+]; ΔE = -14.5 ± 0.6 kcal/mol   barrier 17.9 ± 0.6 kcal/mol  ([1,2] shift of a group)
2. B/C=C(C)/C(O)=C/Cl; ΔE = -12.3 ± 0.6 kcal/mol   barrier 28.4 ± 0.6 kcal/mol  (ring opening)
3. BC1=C(C)C(O)=C1.Cl; ΔE = 41.1 ± 0.6 kcal/mol   barrier 54.0 ± 0.7 kcal/mol  (loss of hydrogen chloride)
4. C[C@@]1(C#[O+])[BH2-][C@@H]1CCl; ΔE = -15.2 ± 0.6 kcal/mol   barrier 76.9 ± 0.6 kcal/mol
Start: N#Cc1ccc(/C=C/O)cc1.O=[O+][O-]
1. N#Cc1ccc([C@H]2OOO[C@@H]2O)cc1; ΔE = -57.2 ± 1.1 kcal/mol   barrier 0.6 ± 1.0 kcal/mol  ([3+2] cycloaddition)
2. N#Cc1ccc(C(C=O)OOO)cc1; ΔE = -46.8 ± 1.1 kcal/mol   barrier 4.0 ± 2.3 kcal/mol  (addition)
Start: C=COC.CC(C)/C=C/O
1. CO[C@H](C)[C@H](C=O)C(C)C; ΔE = -30.1 ± 0.4 kcal/mol   barrier 27.8 ± 0.4 kcal/mol  (addition)
2. CO[C@H](C)[C@@H](C=O)C(C)C; ΔE = -29.2 ± 0.4 kcal/mol   barrier 29.7 ± 0.4 kcal/mol  (addition)
3. CO[C@H](C)[C@H](O)C=C(C)C; ΔE = -22.2 ± 0.4 kcal/mol   barrier 39.5 ± 0.4 kcal/mol  (addition)